Loss of hydrogen sulfide, calculated reaction energy and barrier (electronic energies, gas phase; products apart; closed-shell steps only; from a machine-learned potential)

reaction energy, barrier in kcal/mol
N=C(S)NCN → N=C=NCN.S: +22 ± 1, 53 ± 1
CCC(O)(/N=C(\O)S)N(C)C → CCC(O)(N=C=O)N(C)C.S: +6 ± 1, 59 ± 1
CON[C@@H](NN)[C@H](O)S → CON/C(=C/O)NN.S: +20 ± 1, 59 ± 1
S[C@@H]1BN2[SiH2]NO[C@H]2C1 → B1C=CC2ON[SiH2]N12.S: +20 ± 1, 69 ± 1
SCC1(S)COP1 → S.SCC1=[PH]2OC12: +21 ± 1, 73 ± 2
CS(=O)(=O)OCCS → C=COS(C)(=O)=O.S: +22 ± 1, 77 ± 1